Loss of isocyanic acid, calculated (gas phase, no zero-point energy; products apart; closed-shell steps only; ±0.5 kcal/mol)

(barrier, reaction energy; kcal/mol)
O=C=NC(=O)NO | N=C=O.O=C=NO | 55.4 | +26.3
NC(=O)CC(=O)CO | C=C(O)CO.N=C=O | 47.1 | +28.7
CC(=O)C(O)C(N)=O | CC(=O)CO.N=C=O | 101.5 | +20.7
O=C=NC(=O)NO | N=C=O.O=C=[NH+][O-] | 53.6 | +63.0
NC(=O)[C@H](O)C(=O)C[C@H]1CO1 | N=C=O.O/C=C(/O)CC1CO1 | 46.0 | +31.7
NC(=O)C(Cl)CBr | ClCCBr.N=C=O | 88.2 | +15.1